Computed reactions, easiest found (gas phase, electronic energies; reactants and products apart; closed-shell steps only; ±0.5 kcal/mol)

# CC[C@@]1(C)C/C(=C\O)[C@H](C)C1

| product | barrier (kcal/mol) | reaction energy (kcal/mol) | kind |
|---|---|---|---|
| CC[C@]1(C)C[C@@H](C)[C@@H](C=O)C1 | 67 | -5 | [1,3] hydrogen shift |

# C/C=C(/O)CC1CCO1

| product | barrier (kcal/mol) | reaction energy (kcal/mol) | kind |
|---|---|---|---|
| C/C=C(O)\C=C\CCO | 63 | -10 |  |
| C1=COC1.C=C(O)CC | 66 | 32 |  |
| C/C=C(/O)CC=O.C=C | 67 | 9 | retro-[2+2] cycloaddition |
| C/C=C(/O)C/C=C/CO | 91 | -5 |  |
| CC1CCO1.CC=C=O | 96 | 19 |  |

# N=C1C=NC1=O.O=C1OOC(S)=C1Cl

| product | barrier (kcal/mol) | reaction energy (kcal/mol) | kind |
|---|---|---|---|
| N=C1C=N[C@@]1(O)[C@@]1(Cl)C(=O)OOC1=S | 21 | -10 | addition |
| N=C1C(=O)N2[C@@H]1[C@]1(Cl)C(=O)OO[C@]21S | 36 | -8 | [2+2] cycloaddition |
| N=C1C=N[C@@H]1O[C@]1(Cl)C(=O)OOC1=S | 49 | 6 | addition |

# C[C@@]1(O)C(O)=CCC[C@H]1O

| product | barrier (kcal/mol) | reaction energy (kcal/mol) | kind |
|---|---|---|---|
| C[C@@]1(O)C(=O)CCC[C@H]1O | 63 | -12 | [1,3] hydrogen shift |
| C.O=C1C(O)=CCCC1O | 89 | 3 | loss of methane |